[3,3] sigmatropic shift: 10 computed examples (gas phase, no zero-point energy; closed-shell steps only; machine-learned potential)

reaction energy in kJ/mol
C=C/C(C)=C1\COC(=N)C1>>C=CC1(C)NC(=O)CC1=C  -62 ± 3
C/C=C(\F)CN=C=S>>C=C(F)C(C)SC#N  13 ± 2
C=CC=C=CC(C)(C)C(=O)Br>>C#CC(C=C)OC(Br)=C(C)C  145 ± 3
C#CC(O)CC(=C)C>>C=C(C)CC=C=CO  -7 ± 1
O=C=C1OCC(C2=CN2)S1>>O=C1C(=S)OCC=C2NC12  -182 ± 3
COC(=O)SN(S)C#CO>>COC(=S)OC(O)=C=NS  -59 ± 3
N=C=C=C(N)N=C=O>>N#COC(=N)C#CN  110 ± 2
CC1=C[C@@H](C)[C@@]2(O)C(=O)CN12>>C=C1O[C@@H]2C(C)=N[C@@]1(O)[C@@H]2C  -23 ± 3
C=C(ON=O)C(=S)N(C)N>>C=C=C(SON=O)N(C)N  161 ± 3
C=NC(C)(O)NC(C)=O>>CC(=N)OC/N=C(/C)O  21 ± 3